Calculated reaction path (gas phase, electronic energies; ±3 kJ/mol)

CN1C=C(SC([SiH3])=S)CC1 → CN1CCC(=S)C1C([SiH3])=S ([1,3] shift of a group)

Start (Å)
C 2.40 -1.13 -1.04
N 1.18 -1.37 -0.31
C -0.02 -0.98 -0.86
C -0.94 -0.63 0.07
S -2.63 -0.35 -0.25
C -2.77 1.38 -0.25
Si -1.22 2.46 -0.14
S -4.24 2.07 -0.43
C -0.33 -0.85 1.44
C 1.16 -0.91 1.09
H 2.30 -1.51 -2.06
H 2.65 -0.06 -1.08
H 3.22 -1.66 -0.57
H -0.17 -1.03 -1.93
H -1.68 3.85 -0.05
H -0.42 2.11 1.05
H -0.40 2.27 -1.35
H -0.56 -0.06 2.15
H -0.68 -1.80 1.86
H 1.60 0.09 1.14
H 1.74 -1.58 1.73

Saddle point (Å), 179 kJ/mol above the start
C 1.64 -0.79 -1.50
N 0.76 -1.20 -0.43
C -0.59 -0.89 -0.55
C -1.18 -0.74 0.71
S -2.66 0.00 0.93
C -1.50 1.04 -0.92
Si -0.85 2.37 0.20
S -2.22 1.13 -2.34
C -0.11 -1.02 1.75
C 1.17 -0.86 0.93
H 1.23 -1.11 -2.46
H 1.76 0.30 -1.52
H 2.62 -1.24 -1.36
H -1.10 -1.16 -1.46
H -1.88 3.38 0.52
H -0.24 1.82 1.42
H 0.21 3.03 -0.60
H -0.18 -0.37 2.61
H -0.22 -2.06 2.08
H 1.52 0.18 0.97
H 1.98 -1.51 1.26

Product (Å), 39 kJ/mol from the start
C 1.38 -0.78 -1.56
N 0.52 -1.08 -0.43
C -0.85 -0.59 -0.50
C -1.33 -0.72 0.93
S -2.85 -0.51 1.42
C -0.98 0.86 -0.97
Si -0.50 2.36 0.07
S -1.48 1.19 -2.48
C -0.12 -1.01 1.80
C 1.06 -0.75 0.88
H 0.90 -1.09 -2.48
H 1.64 0.28 -1.65
H 2.31 -1.34 -1.44
H -1.44 -1.21 -1.18
H -1.58 3.35 -0.01
H -0.27 1.99 1.48
H 0.75 2.91 -0.48
H -0.14 -0.41 2.71
H -0.16 -2.06 2.08
H 1.40 0.30 0.95
H 1.92 -1.38 1.09

Changing bonds at start, saddle and product (Å; atoms numbered as listed): S5-C6 1.74, 2.41, 3.33; C3-C6 3.67, 2.17, 1.53


CC#CC1=NN(C)/C1=C/C → CC#CC(=C=CC)/N=N/C (ring opening)

Start (Å)
C 0.57 0.77 -3.97
C 0.69 0.59 -2.53
C 0.81 0.44 -1.34
C 0.90 0.25 0.06
N 1.96 0.19 0.83
N 1.14 0.20 2.03
C 1.40 -0.94 2.90
C -0.03 0.14 1.19
C -1.32 -0.03 1.44
C -2.37 -0.10 0.37
H 1.33 0.19 -4.49
H 0.70 1.82 -4.23
H -0.41 0.45 -4.32
H 2.42 -0.86 3.27
H 0.72 -0.89 3.75
H 1.27 -1.89 2.39
H -1.63 -0.13 2.47
H -3.12 0.67 0.53
H -1.93 0.04 -0.62
H -2.88 -1.06 0.39

Saddle point (Å), 150 kJ/mol above the start
C -0.12 0.99 -4.03
C 0.17 0.53 -2.68
C 0.42 0.16 -1.56
C 0.63 -0.25 -0.22
N 1.82 -0.33 0.42
N 1.55 -1.18 1.39
C 2.32 -0.90 2.60
C -0.31 -0.67 0.72
C -1.42 -0.51 1.40
C -2.31 0.70 1.24
H 0.14 0.23 -4.77
H -1.18 1.22 -4.14
H 0.45 1.89 -4.26
H 2.06 0.07 3.03
H 2.13 -1.68 3.33
H 3.38 -0.89 2.34
H -1.71 -1.27 2.11
H -2.40 1.24 2.18
H -1.91 1.37 0.48
H -3.31 0.39 0.93

Product (Å), 47 kJ/mol from the start
C 0.44 -0.03 -4.18
C 0.35 -0.07 -2.73
C 0.27 -0.10 -1.52
C 0.20 -0.14 -0.10
N 1.47 -0.00 0.58
N 1.50 -0.56 1.69
C 2.77 -0.35 2.37
C -0.94 -0.23 0.57
C -2.05 -0.23 1.25
C -2.79 1.01 1.67
H 0.79 -0.98 -4.57
H -0.53 0.19 -4.62
H 1.13 0.75 -4.50
H 2.56 0.16 3.31
H 3.19 -1.33 2.61
H 3.46 0.23 1.77
H -2.47 -1.19 1.54
H -2.90 1.04 2.75
H -2.26 1.90 1.35
H -3.79 1.02 1.24

Bond lengths, start to saddle to product (Å; atoms in order): N6-C8 1.44, 2.04, 2.70


CC1=C(CC=C=O)CCO1 → C[C@]12OCC=C1C[C@H]2C=O

Start (Å)
C 1.19 1.93 0.79
C 1.02 0.56 0.24
C 0.02 0.00 -0.46
C -1.26 0.63 -0.88
C -2.45 0.16 -0.07
C -2.29 -0.46 1.08
O -2.13 -1.02 2.09
C 0.35 -1.46 -0.66
C 1.83 -1.47 -0.28
O 2.06 -0.29 0.51
H 2.07 2.41 0.36
H 1.34 1.87 1.87
H 0.31 2.54 0.59
H -1.46 0.39 -1.93
H -1.18 1.72 -0.83
H -3.46 0.33 -0.39
H -0.25 -2.10 -0.01
H 0.20 -1.79 -1.69
H 2.47 -1.41 -1.16
H 2.13 -2.33 0.32

Saddle point (Å), 220 kJ/mol above the start
C 1.18 2.09 0.56
C 1.07 0.71 0.05
C 0.12 0.10 -0.72
C -1.27 0.59 -0.97
C -2.10 0.04 0.16
C -1.83 -1.18 0.77
O -2.44 -1.92 1.54
C 0.43 -1.26 -0.77
C 1.77 -1.42 -0.12
O 2.07 -0.11 0.41
H 2.08 2.57 0.17
H 1.25 2.09 1.64
H 0.31 2.68 0.26
H -1.61 0.25 -1.95
H -1.31 1.68 -0.98
H -2.86 0.66 0.60
H -0.74 -1.54 0.45
H 0.03 -1.98 -1.47
H 2.54 -1.68 -0.85
H 1.81 -2.13 0.70

Product (Å), 83 kJ/mol from the start
C 0.77 1.94 0.36
C 0.35 0.50 0.25
C 0.00 -0.06 -1.09
C -1.46 0.27 -0.95
C -1.18 0.29 0.60
C -1.45 -1.03 1.24
O -2.01 -1.17 2.30
C 0.81 -1.07 -1.40
C 1.86 -1.16 -0.31
O 1.34 -0.37 0.78
H 1.74 2.08 -0.12
H 0.87 2.21 1.41
H 0.04 2.60 -0.10
H -2.17 -0.47 -1.32
H -1.74 1.26 -1.31
H -1.65 1.09 1.18
H -1.10 -1.92 0.68
H 0.69 -1.81 -2.17
H 2.84 -0.77 -0.60
H 1.98 -2.18 0.04

Bond lengths, start to saddle to product (Å; atoms in order): C8-H17 1.09, 1.72, 2.94; C2-C5 3.50, 3.24, 1.58; C6-H17 2.83, 1.19, 1.10